Loss of carbon monoxide, calculated (gas phase, no zero-point energy; products apart; closed-shell steps only)

(barrier, reaction energy; kcal/mol)
CC1=C[C@]2(F)O[C@H]1OC2=O>>C/C(C=O)=C/C(=O)F.[C-]#[O+]  45.6 ± 0.7  -9.3 ± 0.7
O=CC(=S)CCl>>S[C]CCl.[C-]#[O+]  61.0 ± 0.4  42.0 ± 0.4
N=C(C(=O)CO)C1CC1>>N=C(CO)C1CC1.[C-]#[O+]  68.6 ± 0.7  3.2 ± 0.6
C=CC(=C)C(C)C(=O)F>>C=C/C(=C/C)CF.[C-]#[O+]  73.9 ± 0.6  20.0 ± 0.6
C=CC(=C)C(C)C(=O)F>>C=CC(=C)C(C)F.[C-]#[O+]  91.3 ± 0.6  17.1 ± 0.6
CC(C)C(O)C(=O)CCC#N>>CC(C)C(O)CCC#N.[C-]#[O+]  100.1 ± 2.1  6.5 ± 0.8